Addition, calculated (electronic energies, gas phase; relative to separate molecules; closed-shell steps only; ±0.8 kcal/mol)

reaction energy, barrier in kcal/mol
CC(N)=C=CS.ON=C=CBr → CC(N)(/C=C/S)N(O)C#CBr: -15.0, 26.5
C/N=N/CCCl.N=C=CC1C=C1 → C=NN(CCCl)[C@@H]1C[C@@H]1C=C=N: -45.7, 28.5
C=C(O)CC=S.FC1CC=C1Cl → C=C(O)C[C@@H](S)[C@H]1CC(F)=C1Cl: -25.3, 21.2
FC1=NCCN1.[SiH3]NC1CO1 → F[C@@H]1NCCN1[SiH2]N[C@H]1CO1: -41.0, 31.1
C=C(F)N=C=O.N=c1cc[nH]s1 → C/C(F)=N\C(=O)c1c[nH]sc1=N: -27.2, 34.8
C/C(O)=C\N=O.COC(N)PBr → CO[C@@H](N)P(Br)[C@@](C)(O)CN=O: -14.8, 32.8
C=C=NCCN.CSC1=C(C)NO1 → CSC1(C/C=N\CCN)ON=C1C: -45.2, 32.3
C#CC1(C)CC1.C=C(N)C(Cl)Cl → C=C(CC(=N)C(Cl)Cl)C1(C)CC1: -40.0, 32.7
CC1C=CC1=N.O=C(F)C(O)Cl → CC1=C[C@@H]([C@](O)(F)[C@@H](O)Cl)C1=N: -19.6, 34.7
C=C(C)C=O.CCO/C=N/C → C/N=C/OCCC/C(C)=C\O: -10.3, 56.2